Addition: 10 computed examples (gas phase, electronic energies; relative to separate molecules; closed-shell steps only; from a machine-learned potential, ±4 kJ/mol)

barrier, reaction energy in kJ/mol
CSC(=O)C=S.OC1=C(O)ON1 → CSC(=O)[C@H](S)[C@@]1(O)ONC1=O: 13, -251
CN(C)C(=O)O.SC1=C(Cl)CC1 → CN(C)C(O)(O)SC1=C(Cl)CC1: 83, 54
BrCC1C=CN1.O=C1CC2=CNN12 → O=C1CC2=CN([C@H]3C[C@H](CBr)N3)N12: 115, -139
C/C=C1/NC1F.C=C(F)c1nc(=S)oo1 → C=C[C@]1([C@@]2(C(=C)F)NC(=S)OO2)N[C@@H]1F: 130, -97
C/N=C/CC=S.C=CSCCF → CN(/C=C\C=S)CCSCCF: 138, -98
N#COC1CO1.N/C(F)=C(\N)S → N=C(F)[C@](N)(S)/N=C/O[C@@H]1CO1: 168, -116
C#CC1(S)CO1.NBC(O)O → C=C(O[C@H](O)BN)[C@@]1(S)CO1: 219, -143
CC(F)C(N)=O.N#CC(O)CF → C[C@H](F)C(=O)NC(=N)[C@H](O)CF: 278, -54
C=NPCCN.O=CN1CCC1 → C=NP[C@H](CN)[C@@H](O)N1CCC1: 290, -15
C1CSSCO1.ClC(Br)=C1CC1 → Cl[C@H](Br)C1([C@H]2CSSCO2)CC1: 359, -158